Reactions found by calculation (electronic energies, gas phase; relative to separate molecules; products apart, ions in contact; from a machine-learned potential)

C#CC[P:1](C(C)=[CH2:2])[C:3](C)(C)[CH3:4]>>C#CC[P:1]=C(C)[CH3:2].C[C:3](C)=[CH2:4]
broken P1–C3, C4–H5; formed C2–H5
Ea = 220 ± 3 kJ/mol, energy change 96 ± 3 kJ/mol

CC(C)(C)P([CH2:2]C#[CH:1])[C:3](C)=[CH2:4]>>CC(C)(C)P1[CH:2]=C=[CH:1][C:3]1(C)[CH3:4]
broken C2–H5; formed C1–C3, C4–H5
Ea = 309 ± 9 kJ/mol, energy change 93 ± 3 kJ/mol

C1CC1C(=[O:1])[S:2][PH2:3]>>C1CC1C([O:1][PH2:3])=[S:2]
broken S2–P3; formed O1–P3
Ea = 122 ± 2 kJ/mol, energy change 43 ± 2 kJ/mol

PSC(=[O:1])[CH:2]1C[CH2:3]1>>PSC1=[CH:2]C[CH2:3][O:1]1
broken C2–C3; formed O1–C3
Ea = 245 ± 2 kJ/mol, energy change 29 ± 2 kJ/mol

CC1CSN([CH3:2])C1=[CH2:1]>>CC1CS[N+]([CH2-:2])=C1[CH3:1]
broken C2–H3; formed C1–H3
Ea = 204 ± 2 kJ/mol, energy change 113 ± 2 kJ/mol

CC1C(=[CH2:1])[N:4](C)[S:3][CH2:2]1>>CC(/C([CH3:1])=[N:4]/C)[CH:2]=[S:3]
broken C2–H5, S3–N4; formed C1–H5
Ea = 254 ± 9 kJ/mol, energy change 5 ± 2 kJ/mol

C=C1C(C)C[S:1][N:2]1[CH3:3]>>C=C(C(C)C[SH:1])[N:2]=[CH2:3]
broken S1–N2, C3–H4; formed S1–H4
Ea = 263 ± 9 kJ/mol, energy change 19 ± 2 kJ/mol

C=C1N(C)[S:3][CH2:2][CH:1]1C>>C=C(N(C)[SH:3])[C:1](C)=[CH2:2]
broken C1–H4, C2–S3; formed S3–H4
Ea = 286 ± 9 kJ/mol, energy change 67 ± 2 kJ/mol

C=C1C(C)[CH2:1][S:2][N:3]1C>>C=C(C(C)[CH:1]=[S:2])[NH:3]C
broken C1–H4, S2–N3; formed N3–H4
Ea = 296 ± 2 kJ/mol, energy change 14 ± 2 kJ/mol

C=[C:1]1C(C)C[S:2][N:3]1C>>C=[C:1]1C(C)C/[S:2]1=[N:3]\C
broken C1–N3; formed C1–S2
Ea = 329 ± 9 kJ/mol, energy change 189 ± 2 kJ/mol

C/C(S)=C(\[OH:1])[SH:2].OC=C1C[NH:3]C1>>C/C(S)=C(\[OH:1])[S-:2].OC=C1C[NH2+:3]C1
broken O1–H4, S2–H5; formed O1–H5, H4–N3
Ea = 87 ± 4 kJ/mol, energy change -32 ± 4 kJ/mol

C[NH:1]/N=C(/CF)[CH2:2][OH:3]>>C/[N:1]=N/C(CF)=[CH2:2].[OH2:3]
broken N1–H4, C2–O3; formed O3–H4
Ea = 180 ± 2 kJ/mol, energy change 47 ± 2 kJ/mol

BrC1C(=[CH2:2])C1=[O:3].CC(C)N=C=[NH:1]>>CC(C)N=C=[N:1][CH2:2]C1=C([OH:3])C1Br
broken N1–H4; formed N1–C2, H4–O3
Ea = 84 ± 4 kJ/mol, energy change -59 ± 4 kJ/mol

C[CH:1](C)N=[C:2]=N.O=C1C(Br)[C:4]1=[CH2:3]>>C[C:1](C)=N[C:2](=N)[CH2:3][C@@H:4]1C(=O)[C@@H]1Br
broken C1–H5; formed C2–C3, H5–C4
Ea = 128 ± 4 kJ/mol, energy change -153 ± 4 kJ/mol

CC(C)N=[C:1]=[NH:2].O=C1C(=[CH2:3])[CH:4]1Br>>CC(C)/N=[CH:1]/[NH:2][CH2:3]C1=[C:4](Br)C1=O
broken C4–H5; formed C1–H5, N2–C3
Ea = 138 ± 4 kJ/mol, energy change -120 ± 4 kJ/mol

BrC1C(=[CH2:2])C1=[O:3].CC(N=C=N)[CH3:1]>>C[C@@H](N=C=N)[CH2:1][CH2:2]C1=C([OH:3])[C@@H]1Br
broken C1–H4; formed C1–C2, H4–O3
Ea = 240 ± 4 kJ/mol, energy change -95 ± 4 kJ/mol